Ring closure (ring of 4), calculated barrier (electronic energies, gas phase; closed-shell steps only; from a machine-learned potential)

barrier in kcal/mol
CC(=O)C1CC[C+]1C1CC1>>CC1=[O+][C@@]2(C3CC3)CC[C@@H]12  6 ± 1
C/C(N)=C(/Cl)C(Cl)=C=O>>CC1(N)C(=O)C(Cl)=C1Cl  23 ± 1
C=C(C=S)CCOCBr>>BrCOCCC1=CSC1  36 ± 1
C=C(C(=S)OC)N(C)C>>COC1=C(N(C)C)CS1  39 ± 1
CC/C(=C/Br)N=O>>CCC1=NOC1Br  41 ± 2
C=C(F)/C(BC)=C\C>>CBC1=C(F)CC1C  42 ± 1
C=C(N)C(=C)NOCO>>NC1=C(NOCO)CC1  46 ± 1
C/C(F)=C(\Br)C(N)=O>>CC1(F)OC(N)=C1Br  50 ± 1
C=C(NC)/C(N)=C\N>>CNC1=C(N)C(N)C1  50 ± 1
C#CC1(F)CNN1>>FC12[C-]=C[NH+]1NC2  56 ± 1
C/C=C1/CCOC=C1Cl>>C[C@@H]1C2=C(Cl)[C@H]1OCC2  77 ± 1
C=C1C=C(F)CP1C>>CP1CC2(F)C=C1C2  89 ± 1